Easiest computed reactions found for CC#CCN=C=N, by partner (gas phase, no zero-point energy; relative to the pair in contact; products in contact; ±3 kJ/mol)

| partner | products | barrier (kJ/mol) | reaction energy (kJ/mol) |
|---|---|---|---|
| azide ion | CC#CCN=C=[N-].[N-]=[N+]=N | 5 | -3 |
| ammonium | CC#CCN=C=[NH2+].N | 11 | 8 |
| fluoride | C/C(F)=[C-]/CN=C=N | 50 | 24 |
| chloride | CC#CCNC#N.[Cl-] | 84 | -49 |
| cyanide | CC#CCN=C=[N-].[C-]#[NH+] | 4 | -1 |
| acetaldehyde enolate | C=CO/C([NH-])=N\CC#CC | 40 | -17 |